Calculated start, saddle point and product (electronic energies, gas phase; ±0.6 kcal/mol)

[N-]=[N+]=NC(=O)CCO → OCCc1nnno1 (ring closure (ring of 5))

Start (Å)
C 0.12 -0.08 0.65
C 0.44 -0.22 -0.81
O -0.36 -0.15 -1.70
N 1.83 -0.45 -1.01
N 2.10 -0.59 -2.22
N 2.44 -0.72 -3.28
C -1.35 0.24 0.89
O -1.65 0.29 2.27
H 0.77 0.69 1.07
H 0.38 -1.01 1.16
H -1.97 -0.54 0.46
H -1.62 1.18 0.39
H -1.26 1.08 2.64

Saddle point (Å), 18.8 kcal/mol above the start
C 0.16 -0.09 0.71
C 0.77 -0.27 -0.64
O 0.09 -0.24 -1.69
N 2.11 -0.48 -0.70
N 2.33 -0.61 -2.02
N 1.51 -0.54 -2.86
C -1.33 0.23 0.66
O -1.87 0.33 1.96
H 0.71 0.69 1.23
H 0.32 -1.01 1.28
H -1.86 -0.57 0.16
H -1.49 1.15 0.08
H -1.57 1.15 2.36

Product (Å), 13.1 kcal/mol from the start
C 0.08 -0.31 0.75
C 0.81 -0.46 -0.53
O 0.22 -1.09 -1.55
N 1.99 -0.03 -0.83
N 2.17 -0.41 -2.14
N 1.19 -1.02 -2.60
C -1.15 0.59 0.59
O -1.88 0.68 1.79
H 0.77 0.11 1.47
H -0.25 -1.29 1.10
H -1.83 0.15 -0.15
H -0.85 1.57 0.22
H -1.40 1.26 2.39

Bond lengths, start to saddle to product (Å; atoms in order): O3–N6 3.26, 1.87, 1.43


O=CCP1SS1 → C=COP1SS1 ([1,3] shift of a group)

Start (Å)
O 0.04 -0.28 2.09
C -0.81 -0.12 1.24
C -0.52 -0.22 -0.23
P 1.23 -0.75 -0.51
S 1.60 0.22 -2.35
S 2.19 1.12 -0.54
H -1.85 0.11 1.52
H -1.20 -0.96 -0.68
H -0.72 0.74 -0.72

Saddle point (Å), 36.4 kcal/mol above the start
O 0.33 -0.03 1.46
C -0.87 -0.28 1.03
C -1.02 -0.15 -0.34
P 1.22 -0.53 -0.13
S 1.82 0.30 -2.05
S 2.49 1.09 -0.21
H -1.59 -0.68 1.72
H -1.83 -0.62 -0.88
H -0.60 0.75 -0.78

Product (Å), -0.8 kcal/mol from the start
O 0.36 0.36 0.92
C -0.92 -0.11 0.72
C -1.39 -0.58 -0.43
P 1.57 -0.32 0.04
S 1.97 1.03 -1.52
S 3.09 1.07 0.28
H -1.51 -0.04 1.62
H -2.41 -0.94 -0.47
H -0.80 -0.61 -1.33

Changing bonds at start, saddle and product (Å; atoms numbered as listed): C3–P4 1.86, 2.28, 3.01; O1–P4 2.90, 1.89, 1.64


[N-]=[N+]=NC(=O)CC1CCC1 → C1CC(Cc2nnno2)C1 (ring closure (ring of 5))

Start (Å)
C 0.43 1.00 0.34
C 0.54 1.57 -1.05
O -0.18 1.30 -1.97
N 1.62 2.50 -1.15
N 1.70 2.99 -2.29
N 1.85 3.48 -3.29
C -0.57 -0.12 0.42
C -0.24 -1.46 -0.28
C -0.89 -2.19 0.92
C -0.68 -0.91 1.75
H 0.16 1.83 1.01
H 1.42 0.67 0.65
H -1.55 0.22 0.10
H 0.84 -1.63 -0.30
H -0.65 -1.62 -1.27
H -1.95 -2.38 0.74
H -0.42 -3.11 1.27
H -1.46 -0.61 2.46
H 0.28 -0.93 2.27

Saddle point (Å), 17.9 kcal/mol above the start
C 0.33 1.15 0.48
C 0.65 1.74 -0.85
O -0.23 1.96 -1.71
N 1.96 2.04 -1.10
N 1.90 2.55 -2.35
N 0.95 2.67 -3.01
C -0.56 -0.07 0.36
C 0.01 -1.34 -0.31
C -0.76 -2.18 0.74
C -0.81 -0.92 1.63
H -0.17 1.92 1.07
H 1.27 0.90 0.98
H -1.50 0.20 -0.10
H 1.09 -1.41 -0.15
H -0.21 -1.50 -1.36
H -1.75 -2.44 0.38
H -0.28 -3.06 1.14
H -1.71 -0.72 2.20
H 0.05 -0.88 2.30

Product (Å), 12.5 kcal/mol from the start
C 0.29 1.19 0.52
C 0.72 1.76 -0.78
O -0.20 2.24 -1.61
N 1.92 1.82 -1.26
N 1.75 2.39 -2.51
N 0.56 2.65 -2.75
C -0.53 -0.08 0.33
C 0.16 -1.32 -0.28
C -0.66 -2.18 0.71
C -0.86 -0.92 1.58
H -0.29 1.94 1.06
H 1.20 0.98 1.09
H -1.44 0.15 -0.22
H 1.22 -1.33 -0.03
H 0.04 -1.50 -1.34
H -1.59 -2.51 0.27
H -0.16 -3.04 1.17
H -1.82 -0.77 2.06
H -0.07 -0.83 2.32

Changing bonds at start, saddle and product (Å; atoms numbered as listed): O3–N6 3.26, 1.90, 1.43